Calculated barriers (electronic energies, gas phase; ±0.6 kcal/mol)

CB1CC(C)C1=C=O

| product | barrier (kcal/mol) |
|---|---|
| C=CC.CB=C=C=O | 38.1 |
| C=C(C)C(BC)=C=O | 54.0 |
| C=CCB(C)C#CO | 55.0 |
| C=BCC(C)C=C=O | 61.1 |
| C=BCC(C)C#CO | 71.1 |


CC/C=C(\C)OS

| product | barrier (kcal/mol) |
|---|---|
| CCC/C(C)=[O+]\[S-] | 30.1 |
| C=C=CCC.OS | 73.5 |
| CC#CCC.OS | 74.3 |